Lowest calculated barriers found (gas phase, electronic energies; products apart; closed-shell steps only; machine-learned potential)

From C=C(C)CC(N)[SiH3]
* C=C(C)C.N=C[SiH3], activation energy 46.6 ± 0.5 kcal/mol; ΔE 20.8 ± 0.5 kcal/mol
* C=C(C)C.NC=[SiH2], activation energy 65.3 ± 0.5 kcal/mol; ΔE 37.8 ± 0.5 kcal/mol

---

From CCN
* C=C.N, activation energy 72.2 ± 0.2 kcal/mol; ΔE 16.6 ± 0.2 kcal/mol  (loss of ammonia)
* C.C=N, activation energy 86.5 ± 2.0 kcal/mol; ΔE 18.9 ± 0.2 kcal/mol  (loss of methane)
* CC=N.[H][H], activation energy 104.8 ± 0.2 kcal/mol; ΔE 28.9 ± 0.2 kcal/mol  (loss of hydrogen)

---

From CPOC(O)F
* CPOC=O.F, activation energy 36.6 ± 0.4 kcal/mol; ΔE 2.1 ± 0.4 kcal/mol  (loss of hydrogen fluoride)
* CPF.O=CO, activation energy 43.2 ± 0.4 kcal/mol; ΔE -3.7 ± 0.4 kcal/mol  (loss of formic acid)
* CPO.O=CF, activation energy 43.2 ± 0.4 kcal/mol; ΔE 8.0 ± 0.4 kcal/mol
* CP=O.O=CF.[H][H], activation energy 49.2 ± 0.4 kcal/mol; ΔE 35.5 ± 0.4 kcal/mol
* C=P.OC(O)F, activation energy 66.0 ± 0.4 kcal/mol; ΔE 34.6 ± 0.4 kcal/mol

---

From CC(N)(O)C(=O)CNCN
* CC(=O)C(=O)CNCN.N, activation energy 41.2 ± 0.7 kcal/mol; ΔE 11.6 ± 0.7 kcal/mol  (loss of ammonia)
* C=N.CC(N)(O)C(=O)CN, activation energy 57.7 ± 0.7 kcal/mol; ΔE 18.0 ± 0.7 kcal/mol
* C=NCC(=O)C(C)(N)O.N, activation energy 59.9 ± 0.7 kcal/mol; ΔE 15.7 ± 0.7 kcal/mol  (loss of ammonia)
* C=C(N)C(=O)CNCN.O, activation energy 69.2 ± 0.7 kcal/mol; ΔE 13.9 ± 0.7 kcal/mol  (loss of water)